[1,2] shift of a group, calculated barrier and reaction energy (gas phase, electronic energies; closed-shell steps only; machine-learned potential)

barrier, reaction energy in kJ/mol
- O=c1ccoc([N+](=O)[O-])c1 → O=NOc1cc(=O)cco1: 237 ± 3, -32 ± 3
- O=C1C[C@@H]2COOS[C@]2(F)O1 → O=C1CC2COS(=O)C2(F)O1: 45 ± 9, -238 ± 3
- CC(=S)C1(C)CSSN1C → CC(=S)C1(C)CS(=S)N1C: 202 ± 9, 69 ± 3
- CCN(OBr)C1OCCCO1 → CC[N+]([O-])(Br)C1OCCCO1: 74 ± 9, -15 ± 3
- O=c1cc([N+](=O)[O-])cc[nH]1 → O=NOc1cc[nH]c(=O)c1: 246 ± 3, -8 ± 3
- CC1=COC=C(F)C1(C)F → CC1=C(F)[CH-][O+]=CC1(C)F: 168 ± 3, 124 ± 3
- CC1(C)C[SiH2]SC1(Br)Br → CC1(C)C[SiH2][S+](Br)[C-]1Br: 127 ± 3, 96 ± 3
- N#Cc1cc(=O)cco1 → [C-]#[N+]c1cc(=O)cco1: 239 ± 3, 85 ± 3
- ClNP1C=C/C1=N/Br → N=P1(Cl)C=C/C1=N/Br: 166 ± 9, -143 ± 2
- FC1=C2OC2CCC1 → F[C@@]12[C]O[C@@H]1CCC2: 78 ± 2, -32 ± 2
- O=NC1C2=C1CNCC2 → [O-][N+]1=CC2=C1CNCC2: 99 ± 9, -19 ± 3